Lowest calculated barriers found (gas phase, electronic energies; reactants and products apart)

product, barrier, reaction energy (eV)

C=Nc1ccsn1.NC1NCCS1
NC1(C/N=c2/ccs[nH]2)NCCS1	2.14 ± 0.04	-0.46 ± 0.04
N[C@H]1N[C@@H](C/N=c2/ccs[nH]2)CS1	2.23 ± 0.04	-0.42 ± 0.04
C=NC1=NS[C@H](N2CCS[C@H]2N)C1	2.37 ± 0.04	-0.07 ± 0.04
C=NC1=NS[C@H](N[C@H]2NCCS2)C1	2.44 ± 0.04	0.12 ± 0.04
C=NC1=NSC[C@H]1N1CCS[C@H]1N	3.05 ± 0.10	0.14 ± 0.04

CCC(C=S)OC[SiH2]C
CC/C=C/S.C[SiH2]C=O	1.61 ± 0.03	0.52 ± 0.03
CC[C@H]1OC[Si@H](C)[C@@H]1S	2.03 ± 0.03	-1.06 ± 0.03
CC/C(=C\S)OC[SiH2]C	2.73 ± 0.03	-0.18 ± 0.03
CCC(C=S)O[SiH](C)C	2.83 ± 0.03	-2.09 ± 0.03
CC[SiH2]OC(C=S)CC	2.95 ± 0.03	-1.41 ± 0.03
CCC=C=S.C[SiH2]CO	3.16 ± 0.03	0.82 ± 0.03
CC[C@H]1OC[Si@@H](C)C1=S.[H][H]	3.17 ± 0.03	0.55 ± 0.03

CC(C)(O)C1CC=C1CCl
C=C/C(=C/C(C)(C)O)CCl	1.54 ± 0.03	-0.22 ± 0.03
CC(C)=O.ClCC1=CCC1	2.16 ± 0.03	0.58 ± 0.03
C=C1C=CC1C(C)(C)O.Cl	2.55 ± 0.03	0.86 ± 0.03
C=C(C)O.ClCC1=CCC1	2.79 ± 0.03	1.06 ± 0.03
CC(C)=C1CC=C1CCl.O	3.12 ± 0.03	0.59 ± 0.03
CC1(C)O[C@H]2C[C@@H]1[C@@H]2CCl	3.35 ± 0.03	0.05 ± 0.03
C.CC(=O)C1CC=C1CCl	3.79 ± 0.03	0.40 ± 0.03

CN(C)CS(N)(=O)=O
CN(C)CS(=N)(=O)O	2.07 ± 0.02	1.01 ± 0.02
CN(C)C=S(=O)=O.N	2.87 ± 0.02	1.51 ± 0.02
CN(C)C=S(N)(=O)O	2.96 ± 0.03	2.21 ± 0.02
CN1CS(N)(=O)(O)C1	3.73 ± 0.02	2.43 ± 0.02
C=NC.C=S(N)(=O)O	3.91 ± 0.03	2.63 ± 0.03

C=C(C#CN)C#CO
C=C1C(=C=O)/C1=C/N	1.66 ± 0.02	-0.63 ± 0.02
C=C1C(=C=N)/C1=C/O	2.06 ± 0.03	-0.05 ± 0.02
CC(=C=C=O)C#CN	2.43 ± 0.02	-0.97 ± 0.02
C=C(C#CN)C=C=O	2.58 ± 0.02	-1.43 ± 0.02
CC(=C=C=N)C#CO	2.75 ± 0.02	-0.07 ± 0.02
C=C(C#CO)C=C=N	3.13 ± 0.02	-0.61 ± 0.02

CCSCO.N#CN=N
C=O.CCSC(=N)N=N	1.06 ± 0.03	-0.19 ± 0.03

C=C[C@]1(CC)O[Si@@H]1C
C=[SiH]O/C(=C\C)CC	1.89 ± 0.02	0.42 ± 0.02
C=C=C(CC)[SiH](C)O	2.04 ± 0.03	-0.87 ± 0.02
C=C/C=C\C.C[SiH]=O	2.17 ± 0.02	0.57 ± 0.02
C/C=C1\O[SiH]1C.C=C	2.86 ± 0.02	1.31 ± 0.02
CC[C@H]1C=C[Si@@H](C)O1	3.48 ± 0.03	-1.58 ± 0.02

CC[C@](C)(OC)[C@H](O)OC
CCC(C)(C=O)OC.CO	2.01 ± 0.02	0.68 ± 0.02
C=C(CC)C(O)OC.CO	3.16 ± 0.02	0.88 ± 0.02
C.CCC(C)(OC)C(=O)O	4.32 ± 0.02	-0.65 ± 0.02
C.CCCC(=O)C(O)OC	4.43 ± 0.09	-0.10 ± 0.02